Lowest calculated barriers found (electronic energies, gas phase; products apart, ions in contact; closed-shell steps only; machine-learned potential)

Start: C[C@@H]1C[C@H]1OC[C@@H](C)[SiH3]
→ C=CCCOCC(C)[SiH3]: Ea = 280 ± 3 kJ/mol; reaction energy -21 ± 3 kJ/mol
→ CC(C)=COCC(C)[SiH3]: Ea = 317 ± 9 kJ/mol; reaction energy -46 ± 3 kJ/mol
→ C.C[C@@H]1C[C@H]1O/C=C/[SiH3]: Ea = 389 ± 9 kJ/mol; reaction energy +53 ± 3 kJ/mol

* * *

Start: NC1(O)CC=CNN1
→ N.O=C1CC=CNN1: Ea = 180 ± 2 kJ/mol; reaction energy +8 ± 2 kJ/mol
→ [NH3+]C1(O)CC=C[N-]N1: Ea = 185 ± 3 kJ/mol; reaction energy +178 ± 2 kJ/mol
→ NN/C=C\CC(N)=O: Ea = 186 ± 2 kJ/mol; reaction energy -22 ± 2 kJ/mol
→ C=CC=N.N=C(N)O: Ea = 197 ± 2 kJ/mol; reaction energy -12 ± 2 kJ/mol
→ NC1=NNC=CC1.O: Ea = 202 ± 2 kJ/mol; reaction energy +5 ± 2 kJ/mol
→ N=C1CC=CNN1.O: Ea = 207 ± 2 kJ/mol; reaction energy +53 ± 2 kJ/mol
→ N=C(O)C/C=C\NN: Ea = 233 ± 2 kJ/mol; reaction energy +34 ± 2 kJ/mol

* * *

Start: C=C(C)C(C)(O)O
→ C=C(C)C(C)=O.O: Ea = 184 ± 1 kJ/mol; reaction energy +22 ± 1 kJ/mol
→ CC(C)(C)C(=O)O: Ea = 280 ± 1 kJ/mol; reaction energy -106 ± 1 kJ/mol
→ C=C(C)C(=C)O.O: Ea = 294 ± 1 kJ/mol; reaction energy +68 ± 1 kJ/mol
→ C[C@@]1(O)C[C@@]1(C)O: Ea = 304 ± 1 kJ/mol; reaction energy +67 ± 1 kJ/mol
→ C=CC.CC(=O)O: Ea = 324 ± 1 kJ/mol; reaction energy -2 ± 1 kJ/mol
→ C.C=C(C)C(=O)O: Ea = 331 ± 1 kJ/mol; reaction energy -22 ± 1 kJ/mol

* * *

Start: C=C(C)CC(O)(O)OC(C)=O
→ C=C(C)CC(=O)O.CC(=O)O: Ea = 54 ± 2 kJ/mol; reaction energy -9 ± 2 kJ/mol
→ C=C(C)C=C(O)O.CC(=O)O: Ea = 160 ± 2 kJ/mol; reaction energy +80 ± 2 kJ/mol
→ C=C(C)CC(=O)OC(C)=O.O: Ea = 190 ± 2 kJ/mol; reaction energy +40 ± 2 kJ/mol

* * *

Start: C=C(C)CCC/C=C\N
→ C=C1CCCCC(N)C1: Ea = 232 ± 3 kJ/mol; reaction energy -52 ± 3 kJ/mol

* * *

Start: CC[C@@]1(P)C[C@H](C)C1=O
→ C=C(P)CC.CC=C=O: Ea = 219 ± 3 kJ/mol; reaction energy +115 ± 3 kJ/mol
→ CCC(=P)CC(C)C=O: Ea = 234 ± 3 kJ/mol; reaction energy +10 ± 3 kJ/mol
→ C=C.CC1CC(P)=C1O: Ea = 265 ± 3 kJ/mol; reaction energy +168 ± 3 kJ/mol
→ CC[C@@]1(P)C[C@@]1(C)C=O: Ea = 299 ± 3 kJ/mol; reaction energy +31 ± 3 kJ/mol
→ CCC1(P)CC(C)=C1O: Ea = 329 ± 3 kJ/mol; reaction energy +54 ± 3 kJ/mol

* * *

Start: OC(O)(F)CC1CO1
→ F.O=C(O)CC1CO1: Ea = 148 ± 2 kJ/mol; reaction energy +11 ± 2 kJ/mol
→ O.O=C(F)CC1CO1: Ea = 184 ± 2 kJ/mol; reaction energy +36 ± 2 kJ/mol
→ C=CCO.O=C(O)F: Ea = 196 ± 2 kJ/mol; reaction energy -5 ± 2 kJ/mol
→ F.OC(O)=CC1CO1: Ea = 207 ± 2 kJ/mol; reaction energy +91 ± 2 kJ/mol
→ O=CCCC(O)(O)F: Ea = 235 ± 9 kJ/mol; reaction energy -92 ± 2 kJ/mol
→ CC(=O)CC(O)(O)F: Ea = 255 ± 9 kJ/mol; reaction energy -121 ± 2 kJ/mol
→ O[C@@H]1CO[C@](O)(F)C1: Ea = 257 ± 2 kJ/mol; reaction energy -75 ± 2 kJ/mol
→ OC/C=C/C(O)(O)F: Ea = 271 ± 2 kJ/mol; reaction energy -20 ± 2 kJ/mol

* * *

Start: NCC(F)N1CSCO1
→ F.N/C=C/N1CSCO1: Ea = 187 ± 3 kJ/mol; reaction energy +69 ± 3 kJ/mol
→ NC/C(F)=N/CSCO: Ea = 274 ± 3 kJ/mol; reaction energy -137 ± 3 kJ/mol

* * *

Start: C=CCC(C)(N)NCl
→ C/C(N)=N\Cl.C=CC: Ea = 197 ± 2 kJ/mol; reaction energy +31 ± 2 kJ/mol
→ C=CC/C(N)=[NH+]\C.[Cl-]: Ea = 209 ± 2 kJ/mol; reaction energy -135 ± 2 kJ/mol
→ C/C(N)=N/Cl.C=CC: Ea = 219 ± 2 kJ/mol; reaction energy +15 ± 2 kJ/mol
→ C=CC.CC(=N)NCl: Ea = 231 ± 2 kJ/mol; reaction energy +64 ± 2 kJ/mol
→ C=CC/C(C)=N\Cl.N: Ea = 234 ± 2 kJ/mol; reaction energy +36 ± 2 kJ/mol
→ C=CCC(C)=N.NCl: Ea = 238 ± 2 kJ/mol; reaction energy +77 ± 2 kJ/mol
→ C=CCCl.CC(=N)N: Ea = 241 ± 9 kJ/mol; reaction energy -55 ± 2 kJ/mol
→ C=C(N)NCl.C=CC: Ea = 271 ± 2 kJ/mol; reaction energy +101 ± 2 kJ/mol

* * *

Start: C=CCC(C)(O)O
→ C=CC.CC(=O)O: Ea = 179 ± 1 kJ/mol; reaction energy -1 ± 1 kJ/mol
→ C=CCC(C)=O.O: Ea = 190 ± 1 kJ/mol; reaction energy +43 ± 1 kJ/mol
→ C=C/C=C(\C)O.O: Ea = 289 ± 1 kJ/mol; reaction energy +67 ± 1 kJ/mol
→ C=C(O)O.C=CC: Ea = 290 ± 1 kJ/mol; reaction energy +112 ± 1 kJ/mol
→ CC1(O)CCCO1: Ea = 322 ± 1 kJ/mol; reaction energy -34 ± 1 kJ/mol
→ C.C=CCC(=O)O: Ea = 341 ± 1 kJ/mol; reaction energy -4 ± 1 kJ/mol

* * *

Start: COC(=O)CC(O)(O)CC(C)=O
→ C=C(C)O.COC(=O)CC(=O)O: Ea = 153 ± 2 kJ/mol; reaction energy +62 ± 2 kJ/mol
→ COC(=O)CC(=O)CC(C)=O.O: Ea = 188 ± 2 kJ/mol; reaction energy +55 ± 2 kJ/mol
→ COC(=O)C[C@@]1(O)C[C@](C)(O)O1: Ea = 244 ± 2 kJ/mol; reaction energy +48 ± 2 kJ/mol
→ COC(=O)/C=C(/O)CC(C)=O.O: Ea = 273 ± 2 kJ/mol; reaction energy +75 ± 2 kJ/mol
→ C=C(O)CC(O)(O)CC(=O)OC: Ea = 314 ± 2 kJ/mol; reaction energy +48 ± 2 kJ/mol
→ COC(=O)CC(O)(O)/C=C(/C)O: Ea = 319 ± 2 kJ/mol; reaction energy +27 ± 2 kJ/mol

* * *

Start: O=C1C[C@@H]2C(=S)[C@H]12
→ O=C1CC=CC1=S: Ea = 219 ± 2 kJ/mol; reaction energy -157 ± 2 kJ/mol
→ O=C1C=C(C=S)C1: Ea = 219 ± 2 kJ/mol; reaction energy -52 ± 2 kJ/mol